Calculated reactions, lowest barriers found (electronic energies, gas phase; products apart; closed-shell steps only; from a machine-learned potential, ±0.6 kcal/mol)

reactant: C#CC1CC(=O)C(C)=N1
product: C=C1C(=O)CC2C(=C)N12
barrier: 58 kcal/mol
reaction energy: +13 kcal/mol

reactant: C#CC1CC(=O)C(C)=N1
product: C#CC1CC(=O)C(=C)N1
barrier: 75 kcal/mol
reaction energy: +7 kcal/mol

reactant: C#CC1CC(=O)C(C)=N1
product: C#CC(C=C=O)/N=C/C
barrier: 82 kcal/mol
reaction energy: +28 kcal/mol

reactant: C#CC1CC(=O)C(C)=N1
product: C#CC1=NC(C)=C(O)C1
barrier: 93 kcal/mol
reaction energy: +8 kcal/mol

reactant: C#CC1CC(=O)C(C)=N1
product: C#C.CC1=NC=CC1=O
barrier: 103 kcal/mol
reaction energy: +30 kcal/mol